[R]C=C with 2-methoxybutadiene ([4+2] cycloaddition): calculated barriers for 8 substituents R (electronic energies, gas phase; relative to separate molecules; lowest routes found; machine-learned potential)

R = formyl: C=CC(=C)OC.C=CC=O → COC1=CCCC(C=O)C1

barrier, kcal/mol
C=CC(=C)OC.C=C[SiH3] → COC1=CCCC([SiH3])C1: 23.2 ± 0.6
C=C.C=CC(=C)OC → COC1=CCCCC1: 25.4 ± 0.3
C=CC(=C)OC.C=CSC → COC1=CCCC(SC)C1: 28.5 ± 0.7
C=CC(=C)OC.C=CC=O → COC1=CCCC(C=O)C1: 18.8 ± 0.4
C=CC.C=CC(=C)OC → COC1=CCCC(C)C1: 25.9 ± 0.4
C=CC(=C)OC.C=CCCl → COC1=CCCC(CCl)C1: 25.0 ± 0.7
C=CC(=C)OC.C=CCl → COC1=CCCC(Cl)C1: 25.1 ± 0.6
C=CC(=C)OC.C=Cc1cccs1 → COC1=CCCC(c2cccs2)C1: 25.2 ± 0.9